Partners for FCCN=C=S: lowest computed barriers found (gas phase, electronic energies; relative to separate molecules; closed-shell steps only; ±0.6 kcal/mol)

methanethiol: CS/C(S)=N\CCF, barrier 31 kcal/mol, ΔE -6 kcal/mol
imidazole: FCC/N=C1/S[C@H]2N=C[C@@H]1N2, barrier 34 kcal/mol, ΔE 14 kcal/mol
formic acid: O=COC(=S)NCCF, barrier 42 kcal/mol, ΔE -9 kcal/mol
phosphine: FCC/N=C(\P)S, barrier 35 kcal/mol, ΔE -3 kcal/mol
hydrogen sulfide: FCCN=C(S)S, barrier 35 kcal/mol, ΔE -3 kcal/mol
trimethylamine: CS/C(=N/CCF)N(C)C, barrier 63 kcal/mol, ΔE -10 kcal/mol
cyclopentadiene: FCCN1C(=S)[C@H]2C=C[C@@H]1C2, barrier 25 kcal/mol, ΔE -17 kcal/mol
N,N-dimethylvinylamine: CN(C)C1C/C(=N\CCF)S1, barrier 21 kcal/mol, ΔE -12 kcal/mol
phosphaethene: C=[PH]1S/C1=N/CCF, barrier 21 kcal/mol, ΔE 17 kcal/mol
hydrazine: NN/C(S)=N\CCF, barrier 31 kcal/mol, ΔE -5 kcal/mol
pyrrole: FCCNC(=S)n1cccc1, barrier 42 kcal/mol, ΔE -17 kcal/mol